Isomers, calculated energies in eV (gas phase, electronic energies; best shapes found)

| isomer | energy |
|---|---|
| C=C1CCCN=C1C | 0.00 |
| C=C[C@]1(C)C[C@H]1N=C | 1.44 ± 0.02 |
| CC12CCCN=C1C2 | 1.55 ± 0.02 |

| isomer | energy |
|---|---|
| C/C=C(OCC)/C(C)=N/C | 0.00 |
| CC=C=C(C)N(C)OCC | 2.08 ± 0.03 |
| CCOC(C)C1=C(C)N1C | 2.27 ± 0.03 |

| isomer | energy |
|---|---|
| O=C/C=C\C(=O)O | 0.00 |
| O=C=CC(O)C=O | 1.00 ± 0.01 |
| O=C=C[C@H]1O[C@@H]1O | 1.71 ± 0.01 |

| isomer | energy |
|---|---|
| C/C(Cl)=C1/COC(C)CS1 | 0.00 |
| C=C(SCC(C)=O)C(C)Cl | 0.04 ± 0.03 |
| C/C=C/S/C(CO)=C(\C)Cl | 0.62 ± 0.03 |
| C=C(Cl)C(=C)SCC(C)O | 0.65 ± 0.03 |
| C=CCS/C(CO)=C(\C)Cl | 0.76 ± 0.03 |

| isomer | energy |
|---|---|
| CC/N=C/C(O)CO | 0.00 |
| CCN[C@H]1OC[C@H]1O | 0.62 ± 0.02 |
| CCN[C@H]1O[C@@H]1CO | 0.74 ± 0.02 |

| isomer | energy |
|---|---|
| C=C/C=C1\CCO1 | 0.00 |
| C=CC#CCCO | 0.29 ± 0.01 |
| CC=C=C=CCO | 0.70 ± 0.01 |
| C1#CCCOCC1 | 0.97 ± 0.01 |

| isomer | energy |
|---|---|
| [C-]#[N+]C1(C)COC(=O)C1 | 0.00 |
| [C-]#[N+]C(C)(C=C=O)CO | 1.33 ± 0.03 |
| CC1=NC1(C=C=O)CO | 1.88 ± 0.03 |

| isomer | energy |
|---|---|
| CC(=O)/N=C(/Cl)CC(C)N | 0.00 |
| C[C@H]1C[C@H](Cl)N=C(O)CN1 | 0.04 ± 0.03 |
| C=C(O)/N=C(/Cl)CC(C)N | 0.80 ± 0.03 |

| isomer | energy |
|---|---|
| CO[C@H]1NC(C)=N[C@@H]1N | 0.00 |
| COC(C=N)NC(C)=N | 0.50 ± 0.03 |
| COC(C=N)/N=C(\C)N | 0.64 ± 0.03 |

| isomer | energy |
|---|---|
| C=C(F)C(=C)N(C)C | 0.00 |
| C=C1CC1(F)N(C)C | 0.87 ± 0.02 |
| CN(C)C1=CC1(C)F | 0.91 ± 0.02 |
| C=C(F)[C-](C)[N+](=C)C | 1.01 ± 0.02 |